Computed reactions, easiest found (gas phase, no zero-point energy; reactants and products apart; closed-shell steps only; from a machine-learned potential)

reaction, barrier, reaction energy (kJ/mol)
C=C=C(CN)SCOCC >> CC#CCN.CCOC=S  174 ± 3  23 ± 3
C=C=C(CN)SCOCC >> C=N.CC#CSCOCC  207 ± 3  92 ± 3
C=C=C(CN)SCOCC >> C#CC(=S)CN.CCOC  285 ± 9  96 ± 3
C=C=C(CN)SCOCC >> C=C=CSCOCC.C=N  300 ± 3  109 ± 3
C=C=C(CN)SCOCC >> CCOCSC1=CCNC1  315 ± 3  -98 ± 3
CC1BC=C=C(F)C1 >> BC=C=C(F)CC=C  116 ± 2  21 ± 2
CC1BC=C=C(F)C1 >> CC1CC(F)=C2CB21  181 ± 2  47 ± 2
CC1BC=C=C(F)C1 >> BC=C=C(F)/C=C\C  229 ± 2  10 ± 2
CC1BC=C=C(F)C1 >> CC1BC=C=C=C1.F  305 ± 2  95 ± 2
[O-]/C(O)=C/C1CCC1 >> OC(O)=[C-]C1CCC1  300 ± 1  215 ± 1
C/C=N/CN=N.C=NC1NC1=C >> C=NC1N=C1CN(N)C/N=C/C  84 ± 4  -97 ± 4
C/C=N/CN=N.C=NC1NC1=C >> C=NC1N=C1CNNC/N=C/C  90 ± 4  -86 ± 4
CCCC(N)(F)OCS >> CCCC(=N)OCS.F  160 ± 3  39 ± 3
CCCC(N)(F)OCS >> C=S.CCCC(N)(O)F  187 ± 3  71 ± 3
CCCC(N)(F)OCS >> CCCC(=N)F.OCS  235 ± 3  62 ± 3
CCCC(N)(F)OCS >> CC/C=C(/F)OCS.N  336 ± 3  122 ± 3
CCCC(N)(F)OCS >> CCCC(N)(F)OC=S.[H][H]  359 ± 3  113 ± 3
CCCC(N)(F)OCS >> CCC.N=C(F)OCS  436 ± 3  72 ± 3
C[C@@]12CCOC[C@]1(C)C2 >> CC1=CCOCC1(C)C  337 ± 2  -40 ± 2
C[C@@]12CCOC[C@]1(C)C2 >> CC1=COCCC1(C)C  343 ± 8  -53 ± 2
C[C@@]12CCOC[C@]1(C)C2 >> C=C[C@@]1(C)C[C@@]1(C)CO  343 ± 2  47 ± 2
O=NC1(Cl)C=C1 >> Clc1ccon1  135 ± 9  -295 ± 2
O=NC1(Cl)C=C1 >> O=NC1=CC1Cl  186 ± 2  34 ± 9
CCC1[BH-]2[NH2+]C(C)(CC)C21C >> CC[C@@H]1BN[C@@](C)(CC)[C@H]1C  213 ± 3  -207 ± 3
CCC1[BH-]2[NH2+]C(C)(CC)C21C >> CC.CCC1BNC(C)=C1C  304 ± 3  -132 ± 3
C#CC#CC1=C(C)CCO1 >> C#CC=C=C1OCCC1=C  210 ± 2  34 ± 2
C#CC#CC1=C(C)CCO1 >> C#CC#CC(=O)/C(C)=C\C  295 ± 2  8 ± 2
C#CC#CC1=C(C)CCO1 >> C#CC#C[C@@]12C[C@@H]1CCO2  301 ± 9  65 ± 2
C#CC#CC1=C(C)CCO1 >> CC12C=C=C=C=C1OCC2  307 ± 2  229 ± 2
C#CC#CC1=C(C)CCO1 >> C#C[C-]=C=C1[OH+]CC=C1C  332 ± 2  276 ± 2
CCNCOC(=O)F >> C=NCC.O=C(O)F  68 ± 2  74 ± 2
CCNCOC(=O)F >> C1CNC1.O=C(O)F  309 ± 2  117 ± 2
CCNCOC(=O)F >> C=C.NCOC(=O)F  342 ± 2  85 ± 2
CCNCOC(=O)F >> O=C(F)CCNCO  380 ± 2  25 ± 2
SC=C=CCl >> C#CC=S.Cl  170 ± 1  66 ± 1
SC=C=CCl >> S=C/C=C/Cl  192 ± 2  -79 ± 2
SC=C=CCl >> C#CC(S)Cl  229 ± 1  20 ± 2
SC=C=CCl >> ClCC1=CS1  232 ± 2  61 ± 2
SC=C=CCl >> S=CC#CCl.[H][H]  295 ± 2  168 ± 2
CC1(C=O)BCN1 >> BCNC(=C)C=O  86 ± 2  -22 ± 2
CC1(C=O)BCN1 >> O=CC12C[BH-]1C[NH2+]2  259 ± 2  -5 ± 2